Computed activation energies (gas phase, no zero-point energy; ±0.7 kcal/mol)

reaction, barrier (kcal/mol)
CC#CSC1=C(SC)S1>>C=C=[C-]/[S+]=C1/SC1SC  39.7